Retro-[2+2] cycloaddition, calculated (gas phase, electronic energies; products apart; closed-shell steps only; from a machine-learned potential)

(barrier, reaction energy; kcal/mol)
OC1(OCCl)OCO1>>C=O.O=C(O)OCCl  28.1 ± 0.6  -13.3 ± 0.6
CN1COC1Cl>>C=NC.O=CCl  35.7 ± 0.4  -1.8 ± 0.4
C/N=C1\OC[C@@H]1[C@@H](C)F>>C=CC(C)F.CN=C=O  57.3 ± 0.6  -2.9 ± 0.6
CC[C@@]1(S)OC[C@@H]1S>>C=CS.CCC(=O)S  58.8 ± 0.6  -2.7 ± 0.6
C=NC1OCC1(C)C>>C=C(C)C.C=NC=O  60.6 ± 0.6  +4.5 ± 0.6
CO[C@@]1(C)SC[C@H]1S>>C=CS.COC(C)=S  63.4 ± 0.6  +14.0 ± 0.6
CC[C@@]1(C)[C@H](N)C[C@]1(C)Cl>>C=C(C)Cl.CC/C(C)=C/N  66.1 ± 2.1  +21.0 ± 0.7
C/N=C1/CCC1(C)F>>C=C(C)F.C=C=NC  66.9 ± 0.7  +28.0 ± 0.6
CN1C(C)(C)CC1(C)Cl>>C=C(C)Cl.CN=C(C)C  69.5 ± 2.1  +19.7 ± 0.6
C[C@@]1(F)CN[C@H]1F>>C/C(F)=C/F.C=N  74.8 ± 2.1  +27.5 ± 0.5